Calculated reaction path (gas phase, electronic energies; from a machine-learned potential, ±0.6 kcal/mol)

C[Se](=O)CCC1CCC1 → [CH2-][Se+](O)CCC1CCC1 ([1,3] hydrogen shift)

Reactant (Å):
C -0.914 -0.414 0.600
C -1.168 1.062 0.345
Se -0.298 1.629 -1.323
C -1.472 3.160 -1.559
O -0.859 0.537 -2.424
C 0.522 -0.756 0.935
C 0.856 -2.233 1.236
C 2.203 -2.037 0.509
C 1.591 -0.805 -0.191
H -1.231 -0.977 -0.282
H -1.557 -0.726 1.428
H -0.776 1.697 1.141
H -2.228 1.269 0.198
H -1.159 3.678 -2.460
H -1.397 3.812 -0.691
H -2.476 2.759 -1.675
H 0.879 -0.124 1.754
H 0.196 -2.892 0.671
H 0.870 -2.550 2.277
H 2.988 -1.747 1.206
H 2.565 -2.848 -0.117
H 2.228 0.066 -0.335
H 1.130 -1.070 -1.143

Transition state (Å), 41 kcal/mol above it:
C -0.856 -0.342 0.678
C -1.066 1.145 0.448
Se -0.362 1.721 -1.275
C -1.603 3.120 -1.616
O -1.403 0.813 -2.337
C 0.581 -0.736 0.948
C 0.890 -2.227 1.204
C 2.227 -2.032 0.458
C 1.612 -0.782 -0.209
H -1.239 -0.893 -0.185
H -1.470 -0.633 1.536
H -0.575 1.758 1.207
H -2.122 1.408 0.390
H -1.138 3.904 -2.213
H -2.034 3.520 -0.698
H -2.028 1.860 -2.310
H 0.984 -0.137 1.770
H 0.211 -2.857 0.628
H 0.915 -2.575 2.234
H 3.024 -1.757 1.147
H 2.574 -2.834 -0.187
H 2.252 0.083 -0.370
H 1.120 -1.041 -1.148

Product (Å), at 20 kcal/mol:
C -0.906 -0.296 0.745
C -1.114 1.194 0.552
Se -0.397 1.911 -1.107
C -1.073 3.534 -1.009
O -1.488 0.590 -1.996
C 0.542 -0.717 0.882
C 0.831 -2.218 1.105
C 2.085 -2.067 0.217
C 1.453 -0.788 -0.373
H -1.374 -0.836 -0.079
H -1.440 -0.575 1.659
H -0.626 1.783 1.327
H -2.170 1.456 0.509
H -0.738 4.222 -1.770
H -2.022 3.698 -0.519
H -1.389 0.776 -2.936
H 1.036 -0.128 1.660
H 0.071 -2.824 0.611
H 0.959 -2.568 2.127
H 2.964 -1.832 0.813
H 2.324 -2.877 -0.468
H 2.108 0.054 -0.584
H 0.857 -1.009 -1.260

Bond lengths, start to saddle to product (Å; atoms in order): C4–H16 1.09, 1.50, 3.38; O5–H16 2.85, 1.22, 0.96


C[Se](=O)CCF → C=CF.C[Se]O

Reactant (Å):
C -0.739 -1.709 -0.833
C -0.462 -0.621 0.169
Se 1.186 0.310 -0.347
C 0.854 1.800 0.857
O 0.779 0.904 -1.827
F 0.251 -2.678 -0.738
H -1.695 -2.189 -0.631
H -0.726 -1.309 -1.846
H -0.356 -1.015 1.179
H -1.242 0.139 0.130
H 1.645 2.525 0.688
H -0.111 2.218 0.587
H 0.869 1.449 1.888

Transition state (Å), 30 kcal/mol above it:
C -0.727 -1.466 -0.733
C -0.278 -1.136 0.552
Se 1.501 0.399 -0.045
C 0.495 1.944 0.558
O 0.920 0.240 -1.636
F -0.304 -2.694 -1.199
H -1.754 -1.267 -1.017
H 0.000 -0.557 -1.446
H 0.307 -1.849 1.111
H -0.851 -0.426 1.133
H 0.924 2.841 0.123
H -0.532 1.814 0.231
H 0.551 1.982 1.645

Product (Å), at -1 kcal/mol:
C -1.390 -1.985 -0.860
C -0.886 -1.564 0.291
Se 2.025 0.737 0.218
C 0.965 2.253 0.775
O 1.171 0.403 -1.333
F -0.894 -3.052 -1.497
H -2.220 -1.539 -1.387
H 0.497 -0.257 -1.127
H -0.056 -2.065 0.765
H -1.325 -0.701 0.764
H 1.003 3.017 0.005
H -0.060 1.951 0.971
H 1.421 2.627 1.691

Changing bonds at start, saddle and product (Å; atoms numbered as listed): C1–H8 1.09, 1.37, 2.57; C2–Se3 1.96, 2.42, 3.71; O5–H8 2.68, 1.23, 0.97


C[C@H](N)[C@@](C)(N)N(C)C → CC(=N)C(C)N.CNC (loss of dimethylamine)

Reactant (Å):
C -2.002 -1.507 -0.362
C -1.302 -0.249 0.143
N -2.007 0.975 -0.236
C 0.166 -0.159 -0.343
C 0.902 -1.445 0.032
N 0.144 -0.044 -1.802
N 0.804 1.053 0.212
C 2.231 1.132 -0.041
C 0.530 1.334 1.610
H -1.593 -2.418 0.073
H -1.928 -1.569 -1.447
H -3.056 -1.460 -0.088
H -1.287 -0.293 1.234
H -2.978 0.896 0.038
H -2.006 1.043 -1.246
H 1.953 -1.380 -0.242
H 0.839 -1.629 1.105
H 0.474 -2.299 -0.487
H 0.192 0.937 -2.044
H 0.944 -0.499 -2.219
H 2.559 2.156 0.131
H 2.833 0.475 0.605
H 2.448 0.883 -1.078
H 0.814 0.514 2.287
H 1.111 2.210 1.897
H -0.521 1.572 1.745

Transition state (Å), 46 kcal/mol above it:
C -1.970 -1.661 -0.218
C -1.276 -0.366 0.197
N -2.032 0.817 -0.203
C 0.126 -0.275 -0.445
C 0.951 -1.511 -0.148
N 0.024 0.167 -1.795
N 0.825 1.058 0.112
C 2.288 1.004 0.045
C 0.392 1.669 1.373
H -1.516 -2.544 0.230
H -1.943 -1.753 -1.304
H -3.011 -1.629 0.103
H -1.170 -0.364 1.288
H -3.017 0.669 -0.030
H -1.901 0.905 -1.209
H 1.960 -1.421 -0.543
H 1.010 -1.716 0.925
H 0.488 -2.366 -0.631
H 0.454 1.330 -1.004
H 0.735 -0.272 -2.370
H 2.678 2.012 0.167
H 2.695 0.367 0.829
H 2.585 0.630 -0.932
H 0.659 1.024 2.213
H 0.908 2.621 1.494
H -0.678 1.833 1.338

Product (Å), at 3 kcal/mol:
C -2.365 -1.627 -0.929
C -1.307 -0.626 -0.456
N -1.623 0.758 -0.790
C 0.030 -0.997 -1.060
C 0.824 -2.024 -0.314
N 0.377 -0.428 -2.145
N 0.905 1.184 1.030
C 2.112 1.678 0.395
C 0.699 1.789 2.334
H -2.101 -2.651 -0.662
H -2.471 -1.567 -2.012
H -3.326 -1.400 -0.469
H -1.207 -0.706 0.628
H -2.615 0.926 -0.693
H -1.369 0.916 -1.759
H 1.665 -2.384 -0.904
H 1.196 -1.556 0.598
H 0.202 -2.870 -0.027
H 0.105 1.389 0.438
H 1.274 -0.787 -2.467
H 2.157 2.775 0.336
H 2.985 1.342 0.955
H 2.180 1.280 -0.617
H 1.484 1.465 3.017
H 0.709 2.887 2.312
H -0.256 1.464 2.742

Bond lengths, start to saddle to product (Å; atoms in order): C4–N7 1.48, 1.60, 3.15; N6–H19 1.01, 1.47, 3.17; N7–H19 2.34, 1.21, 1.02